Easiest reactions found, calculated (gas phase, electronic energies; products apart, ions in contact; closed-shell steps only; machine-learned potential)

**CC12CC=C1OC2**

| product | barrier (kcal/mol) | reaction energy (kcal/mol) |
|---|---|---|
| C=C(C)CC=C=O | 16.6 ± 0.3 | -58.4 ± 0.3 |
| C=CC1=C(C)CO1 | 22.5 ± 0.3 | -38.6 ± 0.3 |

---

**ClP1CCCOC1**

| product | barrier (kcal/mol) | reaction energy (kcal/mol) |
|---|---|---|
| ClCP1CCCO1 | 51.0 ± 0.5 | 1.1 ± 0.5 |
| C1=PCOCC1.Cl | 65.8 ± 0.5 | 38.7 ± 0.5 |
| C=CCP(Cl)CO | 77.0 ± 0.5 | 13.1 ± 0.5 |
| ClCP1CCOC1 | 79.4 ± 0.5 | 20.0 ± 0.5 |
| CP(Cl)CCC=O | 81.8 ± 2.1 | -4.0 ± 0.5 |
| OCP(Cl)C1CC1 | 89.4 ± 0.5 | 15.8 ± 0.5 |
| CC1CP(Cl)CO1 | 92.5 ± 0.5 | -3.0 ± 0.5 |

---

**C#C[C@H]1C(=O)[C@]1(N)NC**

| product | barrier (kcal/mol) | reaction energy (kcal/mol) |
|---|---|---|
| C#C/C=C([O-])/C(N)=[NH+]/C | 3.6 ± 0.6 | -28.5 ± 0.7 |
| C#C/C=C([O-])\C(N)=[NH+]\C | 5.7 ± 0.6 | -33.9 ± 0.6 |

---

**C[C@H]1OOCN(Br)[C@H]1C**

| product | barrier (kcal/mol) | reaction energy (kcal/mol) |
|---|---|---|
| C[C@@H](O)[C@H](C)N(Br)C=O | 43.3 ± 2.1 | -65.8 ± 0.6 |
| C/C=N/Br.C=O.CC=O | 45.9 ± 2.1 | -19.4 ± 0.7 |
| CC(=O)C(C)N(Br)CO | 46.1 ± 2.1 | -54.1 ± 0.6 |
| Br.CC1=NCOOC1C | 59.7 ± 2.1 | -9.5 ± 0.7 |
| C[C@@H]1N(Br)CO[C@@]1(C)O | 62.4 ± 0.6 | -60.8 ± 0.6 |

---

**[NH2+]=CC=O**

| product | barrier (kcal/mol) | reaction energy (kcal/mol) |
|---|---|---|
| N=CC=[OH+] | 19.8 ± 0.3 | 18.4 ± 0.3 |
| NCC#[O+] | 42.8 ± 0.3 | 7.7 ± 0.3 |
| [NH2+]1[C@H]2O[C@@H]12 | 67.7 ± 0.3 | 64.7 ± 0.3 |

---

**CC(C)[C@](C)(CP)[C@@H](C)S**

| product | barrier (kcal/mol) | reaction energy (kcal/mol) |
|---|---|---|
| C=CC(C)(CP)C(C)C.S | 68.2 ± 2.1 | 18.4 ± 0.7 |
| CC(C)C(C)CP.CC=S | 75.0 ± 0.7 | 18.0 ± 0.7 |
| C.CC(C)C(C)(C=S)CP | 85.2 ± 2.1 | 15.6 ± 0.7 |

---

**CNC(=N)F**

| product | barrier (kcal/mol) | reaction energy (kcal/mol) |
|---|---|---|
| CN=C=N.F | 48.3 ± 0.3 | 19.6 ± 0.3 |
| CNC#N.F | 52.1 ± 0.4 | 16.0 ± 0.3 |
| C/N=C(/N)F | 52.1 ± 0.3 | 2.0 ± 0.3 |
| CN.N#CF | 70.5 ± 0.4 | 43.1 ± 0.3 |
| CF.N=C=N | 102.8 ± 0.4 | 25.9 ± 0.3 |

---

**COC([O-])(CCl)OC**

| product | barrier (kcal/mol) | reaction energy (kcal/mol) |
|---|---|---|
| COCC(=O)OC.[Cl-] | 11.8 ± 0.6 | -30.2 ± 0.6 |
| COC(O)([CH-]Cl)OC | 48.8 ± 0.6 | 34.7 ± 0.6 |
| COC.O=C([O-])CCl | 60.4 ± 0.6 | -20.1 ± 0.6 |
| CO.O=C(C[O-])CCl | 88.6 ± 0.6 | 9.9 ± 0.6 |